Isomers by computed energy, kcal/mol (electronic energies, gas phase; best shapes found)

| isomer | energy |
|---|---|
| N=C1/C(=N\C=C=S)CC1F | 0.0 |
| NC1=C(F)C/C1=N/C=C=S | 2.7 ± 2.1 |
| NC1=CC/C1=N\C(F)=C=S | 3.8 ± 2.1 |
| NC1=C(N=C=C=S)CC1F | 9.7 ± 2.1 |
| C=C(N=C=C=S)/C(N)=C/F | 13.8 ± 2.1 |
| N=C1C(=[N+]=C=C[S-])CC1F | 16.3 ± 2.1 |

| isomer | energy |
|---|---|
| CC1O/C(=C/N)CC1=O | 0.0 |
| C=C1OC(C)=COC1N | 11.8 ± 0.6 |
| C=C(C=N)OC(C)C=O | 16.3 ± 0.6 |
| C/C=C/OCC(=O)C=N | 20.8 ± 0.6 |
| C[C@H]1OC2=CN[C@H]1OC2 | 59.7 ± 0.6 |

| isomer | energy |
|---|---|
| NC1C=CC(=O)OC1=O | 0.0 |
| O=C1C[C@H]2N[C@H]2C(=O)O1 | 11.3 ± 0.6 |
| O=C1CC=[NH+]C=C([O-])O1 | 24.9 ± 0.6 |
| O=C=C[C@H]1N[C@H]1C(=O)O | 33.0 ± 0.6 |
| O=C(O)[C@H]1[C@H]2CC(=O)N12 | 35.9 ± 0.6 |
| C=C(O)OC(=O)C1C=N1 | 55.1 ± 0.6 |

| isomer | energy |
|---|---|
| C=CN1[SiH2][C@](C)(CC)C[C@H]1N | 0.0 |
| C=C1C[C@H](N)N([SiH3])CC[C@H]1C | 8.8 ± 0.8 |
| C=CN([SiH3])C(N)C/C(C)=C/C | 18.1 ± 0.8 |

| isomer | energy |
|---|---|
| B[C@H]1CC[C@@H]1N(C)C | 0.0 |
| BC1(N(C)C)CCC1 | 3.0 ± 0.6 |
| [BH3-]C1CCC1=[N+](C)C | 7.8 ± 0.6 |

| isomer | energy |
|---|---|
| NC(N)(CC(=O)O)CC(=S)Cl | 0.0 |
| NC1(N)CC(=O)OC(S)(Cl)C1 | 2.4 ± 0.8 |
| CC(N)(N)CC(=O)OC(=S)Cl | 12.6 ± 0.8 |